[R]C=CC with methanethiol (addition): calculated barriers against R (gas phase, electronic energies; relative to separate molecules; lowest routes found; from a machine-learned potential)

R = amino: C/C=C\N.CS → CSC(C)CN

barrier, kcal/mol
C/C=C\c1ccccc1.CS → CSC(C)Cc1ccccc1: 51.5 ± 0.8
C/C=C\CCl.CS → CSC(C)CCCl: 47.8 ± 0.5
C/C=C\N.CS → CSC(C)CN: 49.0 ± 0.5
C/C=C\Cl.CS → CSC(C)CCl: 48.0 ± 0.5
C=CC.CS → CSC(C)C: 43.9 ± 0.4